Easiest computed reactions found for COCNC(C)=O, by partner (electronic energies, gas phase; reactants and products apart; ±0.6 kcal/mol)

- formic acid → COCNC(C)(O)OC=O (barrier 12.2 kcal/mol, reaction energy 6.9 kcal/mol)
- phosphaethene → C=C(NCOC)OPC (barrier 29.1 kcal/mol, reaction energy -8.2 kcal/mol)
- formonitrile oxide → C=NC(C)=O.CO/C=N\O (barrier 29.9 kcal/mol, reaction energy 0.7 kcal/mol)
- methanol → COCNC(C)(O)OC (barrier 36.9 kcal/mol, reaction energy 3.1 kcal/mol)
- water → COCNC(C)(O)O (barrier 43.1 kcal/mol, reaction energy 6.8 kcal/mol)
- methylamine → CNC(C)=O.COCN (barrier 47.2 kcal/mol, reaction energy -2.0 kcal/mol)